Calculated relative energies of isomers, kcal/mol (electronic energies, gas phase; best shapes found; ±0.6 kcal/mol)

isomer,energy
O=C(F)[C@H]1C=CC[C@H]1O,0.0
C=CCC(C=O)C(=O)F,11.3
O=CC/C=C\C=C(/O)F,25.6
O[C@@H]1C=C[C@H]2[C@@H]1[C@]2(O)F,31.7

---

isomer,energy
O=NOC/C=C/N/C=C\C(F)F,0.0
C=CC(N/C=C\C(F)F)[N+](=O)[O-],1.9
C=CC(N/C=C\C(F)F)ON=O,2.1

---

isomer,energy
C/C(=C/O)C(=O)CF,0.0
C/C(=C\O)C(=O)CF,5.2
CC1=C(CF)OC1O,29.3

---

isomer,energy
CC(=N)C(CCl)C(C)=O,0.0
C=C(O)C(CCl)C(C)=N,11.9
C=C1O[C@](C)(N)[C@@H]1CCl,18.2

---

isomer,energy
OCC[C@H]1CC[C@@H]([SiH3])C=N1,0.0
C[C@H]1OCC[C@H]1N/C=C/[SiH3],9.3
C=C[C@H]1C[C@H](O)[C@@H](C[SiH3])N1,11.4
N=CC([SiH3])C/C=C/CCO,18.5
C=CC(CCO)/N=C/C[SiH3],20.4
C=CC(CCO)N/C=C/[SiH3],23.6
C=C[C@H]1CCO[C@H]([SiH3])CN1,27.1
C[C@H]1[C@@H](CCO)N1/C=C/[SiH3],33.2

---

isomer,energy
C/C=C\C=C\C(N)=O,0.0
CCC1C=CC(=N)O1,4.1
CC/C=C\C(=N)C=O,22.1
CCC=C=CC(=N)O,26.5
CC/C=C\C1NC1=O,39.8

---

isomer,energy
C[C@H]1CN=C[C@@H]1Br,0.0
Br[C@H]1NC[C@@H]2C[C@@H]21,8.4
C=CCC(Br)C=N,17.1
C=CC/N=C/CBr,22.2
C=CCN/C=C\Br,24.5

---

isomer,energy
C=CNC1=CCC(C)=C1,0.0
C=CC=C=C(C)CC=N,27.8
C=CNC(C#CC)C=C,40.0
C=CC1=C=C(C)C(C)N1,44.4
C=CC1/C(=C\C)N1C=C,46.2

---

isomer,energy
COC(=O)[C@H]1N=C[C@@H](C(F)F)[C@H]1C,0.0
COC(=O)/C=C/CC(C=N)C(F)F,12.0
C/C=C(\N/C=C/C(F)F)C(=O)OC,13.2
C=CC(N/C=C/C(F)F)C(=O)OC,19.2

---

isomer,energy
O=CSC(=O)CCCl,0.0
O=C(CCCl)OC=S,3.1
O=CS/C(O)=C/CCl,12.4
O=CS/C(O)=C\CCl,16.6